Lowest calculated barriers found (gas phase, electronic energies; products apart; closed-shell steps only)

**NCC(CCO)CB(O)O**
→ C=CC(CN)CB(O)O.O: ΔE = 12.7 ± 0.7 kcal/mol   Ea = 75.8 ± 0.7 kcal/mol  (loss of water)
→ C=C(CCO)CB(O)O.N: ΔE = 14.1 ± 0.7 kcal/mol   Ea = 77.8 ± 0.7 kcal/mol  (loss of ammonia)
→ C=CCN.CCO.O=BO: ΔE = 49.8 ± 0.7 kcal/mol   Ea = 87.1 ± 0.7 kcal/mol
→ C=O.CC(CN)CB(O)O: ΔE = 19.3 ± 0.7 kcal/mol   Ea = 94.4 ± 0.7 kcal/mol  (loss of formaldehyde)
→ C=C(CN)CCO.OBO: ΔE = 31.2 ± 0.7 kcal/mol   Ea = 107.5 ± 2.1 kcal/mol
→ C=N.OCCCCB(O)O: ΔE = 25.7 ± 0.7 kcal/mol   Ea = 108.2 ± 0.7 kcal/mol

**C#CC(CN)CC#N**
→ C=C=CCC#N.C=N: ΔE = 24.4 ± 0.6 kcal/mol   Ea = 51.5 ± 0.6 kcal/mol
→ C=C=NC=C=CCN: ΔE = 31.8 ± 0.6 kcal/mol   Ea = 57.9 ± 0.6 kcal/mol  ([3,3] sigmatropic shift)
→ C#CC(=C)CC#N.N: ΔE = 14.0 ± 0.6 kcal/mol   Ea = 58.6 ± 0.6 kcal/mol  (loss of ammonia)
→ C#CC1CNC(=N)C1: ΔE = -5.4 ± 0.6 kcal/mol   Ea = 67.4 ± 0.6 kcal/mol
→ N#CCC1C=CNC1: ΔE = -27.1 ± 0.6 kcal/mol   Ea = 79.9 ± 2.1 kcal/mol
→ C#CC(C=C=N)CN: ΔE = 28.3 ± 0.6 kcal/mol   Ea = 96.0 ± 0.6 kcal/mol
→ C=C/N=C\C#CCN: ΔE = 22.3 ± 0.6 kcal/mol   Ea = 97.8 ± 0.6 kcal/mol
→ NCC1C=C=NC=C1: ΔE = 30.5 ± 0.6 kcal/mol   Ea = 106.9 ± 2.1 kcal/mol

**CCCCCN**
→ C=CCCC.N: ΔE = 14.0 ± 0.4 kcal/mol   Ea = 74.2 ± 0.4 kcal/mol  (loss of ammonia)
→ C=N.CCCC: ΔE = 20.9 ± 0.4 kcal/mol   Ea = 105.2 ± 0.4 kcal/mol
→ CCCCC=N.[H][H]: ΔE = 29.1 ± 0.4 kcal/mol   Ea = 105.7 ± 0.4 kcal/mol  (loss of hydrogen)
→ CCCC(C)N: ΔE = -3.0 ± 0.4 kcal/mol   Ea = 113.5 ± 0.4 kcal/mol
→ CC/C=C\CN.[H][H]: ΔE = 36.4 ± 0.4 kcal/mol   Ea = 123.7 ± 0.4 kcal/mol  (loss of hydrogen)

**Cc1ccc(C(C)CN)cc1**
→ C/C=C1\C=CC(C)=CC1.C=N: ΔE = 53.7 ± 0.8 kcal/mol   Ea = 67.2 ± 0.8 kcal/mol
→ C[C@H]1C=C[C@@]2(C=C1)C[C@@H]2CN: ΔE = 40.7 ± 0.8 kcal/mol   Ea = 91.9 ± 0.8 kcal/mol